Calculated start, saddle point and product (gas phase, electronic energies; from a machine-learned potential, ±0.6 kcal/mol)

CC(=O)N/C=C/CBr → C=C(O)N/C=C/CBr ([1,3] hydrogen shift)

Reactant (Å):
C -0.45 0.05 0.56
C -1.53 -0.73 0.69
C -2.39 -0.66 1.89
Br -2.22 -2.30 2.97
N 0.40 0.01 -0.54
C 1.50 0.83 -0.64
C 2.35 0.60 -1.86
O 1.78 1.66 0.21
H -0.15 0.77 1.31
H -1.79 -1.45 -0.07
H -3.44 -0.61 1.66
H -2.11 0.15 2.55
H 0.23 -0.66 -1.26
H 1.78 0.23 -2.71
H 3.12 -0.14 -1.61
H 2.85 1.52 -2.13

Transition state (Å), 68.1 kcal/mol above it:
C -0.45 -0.02 0.48
C -1.53 -0.77 0.71
C -2.39 -0.54 1.89
Br -2.27 -2.04 3.15
N 0.38 -0.19 -0.63
C 1.50 0.51 -0.83
C 2.32 0.60 -2.00
O 1.94 1.32 0.07
H -0.14 0.79 1.13
H -1.79 -1.58 0.05
H -3.44 -0.48 1.64
H -2.09 0.34 2.45
H 0.14 -0.89 -1.31
H 1.89 0.40 -2.98
H 3.29 0.15 -1.84
H 2.57 1.67 -0.95

Product (Å), at 24.7 kcal/mol:
C -0.40 -0.06 0.44
C -1.58 -0.66 0.63
C -2.39 -0.41 1.84
Br -2.33 -1.93 3.10
N 0.41 -0.28 -0.64
C 1.57 0.42 -0.93
C 2.26 0.30 -2.07
O 1.93 1.21 0.11
H -0.01 0.64 1.17
H -1.96 -1.38 -0.09
H -3.45 -0.30 1.63
H -2.03 0.44 2.41
H 0.10 -0.91 -1.35
H 1.91 -0.34 -2.86
H 3.18 0.84 -2.21
H 2.72 1.69 -0.15

Changing bonds at start, saddle and product (Å; atoms numbered as listed): C7–H16 1.08, 1.52, 2.42; O8–H16 2.57, 1.24, 0.96